Lowest calculated barriers found (electronic energies, gas phase; products apart; closed-shell steps only; from a machine-learned potential)

Start: C=C(C)C(C)C(C)(C)C
→ C=C(C)C.CC=C(C)C: barrier 244 ± 2 kJ/mol, ΔE = 79 ± 2 kJ/mol
→ C=C=C.CCC(C)(C)C: barrier 433 ± 8 kJ/mol, ΔE = 146 ± 2 kJ/mol


Start: CCC1CC(O)=CN1C
→ CCC1=[N+](C)[CH-]C(O)C1: barrier 251 ± 3 kJ/mol, ΔE = 118 ± 3 kJ/mol  (hydrogen shift)
→ C/C=C/C/C(O)=C\NC: barrier 293 ± 3 kJ/mol, ΔE = 58 ± 3 kJ/mol
→ CC[C@@H]1C[C@@]1(O)/C=N\C: barrier 303 ± 9 kJ/mol, ΔE = 87 ± 3 kJ/mol  ([1,3] shift of a group)
→ CCC(C)N(C)C=C=O: barrier 362 ± 3 kJ/mol, ΔE = 68 ± 3 kJ/mol